Computed activation energies (gas phase, electronic energies; closed-shell steps only; from a machine-learned potential)

CC1SCN([CH3:2])C1=[CH2:1] → CC1SC[N+]([CH2-:2])=C1[CH3:1] ([1,4] hydrogen shift): broken C2–H3; formed C1–H3; Ea = 48.9 ± 0.6 kcal/mol

C=C1N(C)C[S:3][CH:1]1[CH3:2] → C=C(N(C)C[SH:3])[CH:1]=[CH2:2] (rearrangement): broken C1–S3, C2–H4; formed S3–H4; Ea = 66.5 ± 2.1 kcal/mol

CN1C[S:3][CH:2](C)C1=[CH2:1] → C/[N+](C[S-:3])=C1\[CH2:1][CH:2]1C ([1,5] shift of a group): broken C2–S3; formed C1–C2; Ea = 67.1 ± 0.6 kcal/mol

CN1C(=[CH2:1])[CH:2](C)[S:3][CH2:4]1 → CN(/C([CH3:1])=[CH:2]\C)[CH:4]=[S:3] (rearrangement): broken C2–S3, C4–H5; formed C1–H5; Ea = 72.2 ± 0.6 kcal/mol

C=C1N(C)C[S:3][CH:1]1[CH3:2] → C=C1N(C)C[S:3][CH2:2][CH2:1]1 (rearrangement): broken C1–S3, C2–H4; formed C1–H4, C2–S3; Ea = 90.0 ± 0.6 kcal/mol

* * *

COC(=O)NC(=[O:1])[NH:2]C(=O)OC → COC(=O)N/C([OH:1])=[N:2]\C(=O)OC ([1,3] hydrogen shift): broken N2–H3; formed O1–H3; Ea = 43.6 ± 0.9 kcal/mol

COC(=O)NC(=O)[NH:1]C(OC)=[O:2] → COC(=O)NC(=O)/[N:1]=C(\OC)[OH:2] ([1,3] hydrogen shift): broken N1–H3; formed O2–H3; Ea = 54.2 ± 0.8 kcal/mol

COC(=O)N[C:1](=O)[NH:2]C(OC)=[O:3] → COC(=O)N[C:1](=O)[O:3]C(OC)=[NH:2] ([1,3] shift of a group): broken C1–N2; formed C1–O3; Ea = 56.2 ± 0.9 kcal/mol

COC(=O)[NH:1][C:2](=O)[NH:3]C(=O)OC → COC(=O)[N:1]=[C:2]=O.COC(=O)[NH2:3] (fragmentation): broken N1–H4, C2–N3; formed N3–H4; Ea = 60.4 ± 0.9 kcal/mol

COC(=O)NC(=O)[NH:1][C:2](=O)[O:3]C → COC(=O)NC(=O)[N:1]=[C:2]=O.C[OH:3] (loss of methanol): broken N1–H4, C2–O3; formed O3–H4; Ea = 60.6 ± 0.8 kcal/mol

* * *

CN=[C:4]=C[N:3](C)[NH:2][BH2:1] → C/N=[CH:4]/C=[N:3]/C.[BH:1]=[NH:2] (fragmentation): broken B1–H5, N2–N3; formed C4–H5; Ea = 40.8 ± 0.6 kcal/mol

B[NH:1]N(C)[CH:2]=C=NC → [BH2-]=[N:1]N(C)[CH2:2]C#[N+]C ([1,3] hydrogen shift): broken N1–H3; formed C2–H3; Ea = 66.7 ± 0.6 kcal/mol